[1,3] shift of a group, calculated barrier and reaction energy (gas phase, electronic energies; closed-shell steps only; from a machine-learned potential)

barrier, reaction energy in kJ/mol
COC1=CN1O → COC1(O)C=N1: 65 ± 2, -244 ± 2
C#CC1(C=C=O)OC1(C)C → CC1(C)OC=C=C1C=C=O: 220 ± 2, 6 ± 2
FC1=C=CC=C1S → F[SH+][c-]1c#ccc1: 319 ± 9, 207 ± 9
COC(OC)=C(P)CO → COC(=O)C(C)(P)CO: 264 ± 3, -175 ± 3